Isomers, calculated energies in kJ/mol (gas phase, electronic energies; best shapes found; machine-learned potential)

isomer,energy
NC/[NH+]=C/CC(F)F,0
[NH3+]CN/C=C/C(F)F,63 ± 2
NC[NH2+]/C=C/C(F)F,70 ± 2
FC(F)CC1NC[NH2+]1,91 ± 2

isomer,energy
O=NC1=COCC(O)N1,0
O=N[C@H]1N[C@H]2CO[C@@H]1O2,44 ± 3
N/C(=C\OCC=O)N=O,52 ± 3
N=C(COCC=O)N=O,96 ± 9
O=N/C(=C/[O-])[NH+]1CC1O,114 ± 3

isomer,energy
ONC1C=CCS[SiH2]1,0
N=C([SiH3])/C=C\CSO,31 ± 2
ONC1([SiH3])C=CCS1,74 ± 2
NOC1C=C([SiH3])SC1,77 ± 2
O/N=C([SiH3])/C=C\CS,94 ± 2
[SiH3][C@]12NO[C@H]1CCS2,110 ± 2

isomer,energy
C=C(NC(C)F)C(=N)SC,0
C=C([N-]C(C)F)C(=[NH2+])SC,130 ± 3
CS[C@]1(N)C/C1=N\[C@H](C)F,133 ± 3

isomer,energy
C[C@H]1CN[C@H](N)S1,0
NC1NCCCS1,3 ± 2
CC(S)CNC=N,12 ± 2
CC(S)C/N=C/N,17 ± 2
CC(S)C/N=C\N,20 ± 2
C/C=C\NC(N)S,65 ± 2
C=CCNC(N)S,89 ± 2

isomer,energy
CC(C)(C)/C=C1/C=CC=[S+]1,0
C[C+](C)CCc1cccs1,58 ± 3
C[C+](C)C(C)c1cccs1,69 ± 3

isomer,energy
CC(=S)C(C)C(C)C,0
CCC(C)CC(C)=S,3 ± 2
C[C@H]1C[C@@](C)(S)[C@@H]1C,22 ± 2
C=C[C@@H](C)C[C@@H](C)S,28 ± 2

isomer,energy
C[C@@]12CC[C@@H](C=N1)CC2,0
CC1=CCC(C=N)CC1,48 ± 3
C=CC1CCC(C)=NC1,66 ± 3
C[C@@]12CC[C@@H]([C]N1)CC2,142 ± 3

isomer,energy
C=C(Cl)/C=C1/OC1N,0
C=C(Cl)C#CC(N)O,13 ± 2
CC(Cl)=C=C1NC1O,91 ± 2
OC1[C-]=C=C(Cl)C[NH2+]1,253 ± 3

isomer,energy
C[C@H]1CN(O)C[C@@H]1C,0
CC1CCON(C)C1,14 ± 2
C[C@H]1CN(C)O[C@@H]1C,19 ± 2
C=CC(C)CN(C)O,77 ± 2